Calculated reactions, lowest barriers found (gas phase, no zero-point energy; relative to separate molecules; products apart, ions in contact; closed-shell steps only; machine-learned potential)

{"reactant": "C/[S+]=C(/CC1CC1)OC(C)(C)C", "reactions_kj_mol": [{"product": "C/[S+]=C(/C)OC(C)(C)C.C1=CC1", "barrier": 460, "reaction_energy": 201, "error": 4}]}

---

{"reactant": "N[C@@H](Br)OC[C@@H]1C=C(Cl)C1", "reactions_kj_mol": [{"product": "[Br-].[NH2+]=COCC1C=C(Cl)C1", "barrier": 50, "reaction_energy": 28, "error": 3, "type": "dissociation"}, {"product": "N=CBr.OCC1C=C(Cl)C1", "barrier": 276, "reaction_energy": 83, "error": 3}]}

---

{"reactant": "C=C1NOCO1.OC1OO1", "reactions_kj_mol": [{"product": "CC1=NOCO1.O=COO", "barrier": 45, "reaction_energy": -147, "error": 3}, {"product": "C=C1NOCO1.O=COO", "barrier": 101, "reaction_energy": -62, "error": 3}]}

---

{"reactant": "C/C=C(/C)C(=O)OC", "reactions_kj_mol": [{"product": "C=CC(C)=C=O.CO", "barrier": 260, "reaction_energy": 169, "error": 2, "type": "loss of methanol"}]}